Calculated reaction path (electronic energies, gas phase; machine-learned potential, ±0.5 kcal/mol)

C=COC#CCCl → C#C.O=C=CCCl (loss of acetylene)

Start (Å)
C -1.116 1.847 0.590
C -1.608 0.850 1.309
O -1.176 -0.471 1.255
C -0.188 -0.735 0.446
C 0.723 -1.016 -0.286
C 1.800 -1.383 -1.184
Cl 1.372 -1.082 -2.902
H -1.537 2.831 0.716
H -0.314 1.700 -0.116
H -2.410 0.930 2.023
H 2.030 -2.441 -1.104
H 2.698 -0.806 -0.990

Saddle point (Å), 45 kcal/mol above the start
C -0.926 1.516 0.515
C -1.707 0.942 1.306
O -1.224 -0.995 1.390
C -0.290 -1.101 0.626
C 0.582 -0.637 -0.161
C 1.636 -0.841 -1.144
Cl 1.080 -0.512 -2.831
H -0.757 2.494 0.110
H -0.082 0.639 0.060
H -2.496 0.766 1.998
H 1.980 -1.869 -1.128
H 2.480 -0.177 -0.986

Product (Å), -3 kcal/mol from the start
C -1.523 2.412 0.810
C -1.964 1.552 1.525
O -1.052 -1.576 1.065
C -0.247 -1.035 0.428
C 0.686 -0.429 -0.274
C 1.646 -1.189 -1.112
Cl 1.253 -1.092 -2.872
H -1.146 3.181 0.182
H 0.671 0.650 -0.263
H -2.355 0.786 2.150
H 1.657 -2.245 -0.863
H 2.649 -0.789 -1.021

Changing bonds at start, saddle and product (Å; atoms numbered as listed): C1–H9 1.08, 1.30, 3.01; C2–O3 1.39, 2.00, 3.29; C5–H9 2.91, 1.45, 1.08


C=C1CC=CC1F → C=C1C=CC=C1.F (loss of hydrogen fluoride)

Start (Å)
C -0.959 1.435 -1.135
C -0.338 0.508 -0.412
C 0.998 0.643 0.283
C 1.086 -0.631 1.076
C 0.047 -1.441 0.864
C -0.902 -0.867 -0.140
F -0.893 -1.650 -1.306
H -0.516 2.406 -1.312
H -1.923 1.238 -1.582
H 1.030 1.525 0.924
H 1.825 0.732 -0.425
H 1.911 -0.848 1.740
H -0.104 -2.409 1.317
H -1.942 -0.843 0.185

Saddle point (Å), 56 kcal/mol above the start
C -1.222 1.561 -0.739
C -0.486 0.561 -0.243
C 0.924 0.564 0.249
C 0.964 -0.546 1.168
C -0.103 -1.399 0.935
C -0.881 -0.818 -0.065
F 0.646 -1.074 -1.669
H -0.821 2.559 -0.827
H -2.243 1.393 -1.050
H 1.459 1.481 0.450
H 1.238 -0.069 -0.730
H 1.786 -0.752 1.837
H -0.222 -2.392 1.329
H -1.716 -1.274 -0.571

Product (Å), 0 kcal/mol from the start
C -1.310 1.575 -0.767
C -0.686 0.595 -0.096
C 0.662 0.651 0.483
C 0.905 -0.540 1.082
C -0.267 -1.411 0.907
C -1.211 -0.739 0.211
F 2.091 -0.888 -1.846
H -0.829 2.528 -0.937
H -2.310 1.438 -1.154
H 1.311 1.511 0.446
H 1.690 -0.594 -1.064
H 1.803 -0.816 1.613
H -0.342 -2.418 1.283
H -2.183 -1.096 -0.088

Bond lengths, start to saddle to product (Å; atoms in order): C3–H11 1.09, 1.21, 2.24; C6–F7 1.40, 2.23, 3.89; F7–H11 3.72, 1.50, 0.93